Computed reactant, transition state and product (electronic energies, gas phase; ±0.5 kcal/mol)

CC1=CC(O)C(C)=C1C → CC1=C(C)C(C)=C(O)C1 ([1,5] hydrogen shift)

Start (Å)
C 0.05 0.87 -2.53
C 0.10 0.78 -1.04
C 0.38 1.75 -0.16
C 0.27 1.21 1.24
O 1.41 1.43 2.06
C -0.08 -0.25 1.03
C -0.25 -1.17 2.18
C -0.19 -0.48 -0.30
C -0.55 -1.76 -0.98
H 0.76 0.18 -2.99
H -0.94 0.59 -2.90
H 0.27 1.88 -2.86
H 0.63 2.78 -0.39
H -0.56 1.71 1.76
H 2.16 1.08 1.58
H 0.60 -1.08 2.86
H -1.15 -0.92 2.75
H -0.33 -2.21 1.86
H 0.23 -2.05 -1.69
H -0.69 -2.57 -0.27
H -1.47 -1.64 -1.55

Saddle point (Å), 33 kcal/mol above the start
C -0.23 0.90 -2.49
C 0.10 0.68 -1.05
C 0.59 1.65 -0.16
C 0.63 1.00 1.18
O 1.23 1.54 2.29
C 0.17 -0.32 1.03
C 0.05 -1.30 2.15
C -0.16 -0.50 -0.32
C -0.78 -1.72 -0.91
H 0.26 0.15 -3.12
H -1.30 0.83 -2.68
H 0.11 1.88 -2.83
H 0.98 2.63 -0.37
H -0.34 1.78 0.78
H 2.14 1.74 2.07
H 0.64 -0.98 3.00
H -0.99 -1.41 2.48
H 0.40 -2.29 1.84
H -0.21 -2.08 -1.77
H -0.84 -2.53 -0.18
H -1.80 -1.52 -1.26

Product (Å), -4 kcal/mol from the start
C -0.76 1.05 -2.30
C -0.26 0.69 -0.94
C 0.29 1.73 0.01
C 0.68 0.91 1.20
O 1.23 1.44 2.34
C 0.40 -0.39 1.00
C 0.63 -1.51 1.96
C -0.18 -0.52 -0.35
C -0.60 -1.84 -0.89
H -1.13 0.18 -2.83
H -1.58 1.78 -2.24
H 0.03 1.51 -2.90
H 1.16 2.25 -0.42
H -0.45 2.49 0.26
H 1.28 2.39 2.24
H 1.11 -1.16 2.86
H -0.31 -1.99 2.24
H 1.26 -2.29 1.52
H 0.24 -2.53 -0.94
H -1.36 -2.30 -0.25
H -1.02 -1.75 -1.89

Bond lengths, start to saddle to product (Å; atoms in order): C4-H14 1.09, 1.31, 2.16; C3-H14 2.14, 1.32, 1.09


CCC/C(N)=N\CC → CCCC(=N)NCC ([1,3] hydrogen shift)

Start (Å)
C 1.97 -1.21 0.16
C 0.62 -1.26 0.87
C -0.56 -1.36 -0.10
C -0.62 -0.21 -1.08
N -0.25 -0.54 -2.37
N -0.98 0.99 -0.85
C -1.47 1.38 0.46
C -0.55 2.42 1.07
H 2.79 -1.15 0.88
H 2.04 -0.34 -0.49
H 2.12 -2.11 -0.44
H 0.51 -0.37 1.49
H 0.59 -2.11 1.55
H -0.49 -2.29 -0.66
H -1.49 -1.41 0.46
H -0.08 0.26 -2.95
H 0.44 -1.27 -2.46
H -2.46 1.82 0.33
H -1.58 0.54 1.15
H 0.44 2.01 1.25
H -0.44 3.27 0.40
H -0.95 2.78 2.02

Saddle point (Å), 45 kcal/mol above the start
C 2.41 -0.92 -0.25
C 1.28 -0.85 0.77
C -0.08 -1.25 0.19
C -0.48 -0.38 -0.96
N -0.28 -0.60 -2.25
N -1.07 0.81 -0.90
C -1.97 1.25 0.15
C -1.26 1.77 1.39
H 3.37 -0.68 0.22
H 2.25 -0.20 -1.05
H 2.49 -1.91 -0.68
H 1.21 0.17 1.17
H 1.50 -1.51 1.61
H -0.03 -2.29 -0.16
H -0.84 -1.20 0.96
H -0.86 0.60 -2.23
H 0.48 -1.20 -2.55
H -2.56 2.06 -0.28
H -2.68 0.46 0.42
H -0.76 0.96 1.92
H -0.52 2.52 1.13
H -1.98 2.21 2.08

Product (Å), +2 kcal/mol from the start
C 2.44 -1.01 -0.30
C 1.29 -0.78 0.67
C -0.07 -1.18 0.08
C -0.43 -0.35 -1.12
N -0.21 -0.68 -2.34
N -0.93 0.92 -0.88
C -1.90 1.19 0.18
C -1.27 1.72 1.46
H 3.39 -0.72 0.15
H 2.31 -0.43 -1.21
H 2.52 -2.06 -0.58
H 1.26 0.27 0.95
H 1.45 -1.36 1.58
H -0.05 -2.23 -0.22
H -0.84 -1.09 0.85
H -1.13 1.38 -1.75
H 0.24 -1.59 -2.37
H -2.59 1.94 -0.21
H -2.50 0.31 0.39
H -0.63 0.97 1.93
H -0.67 2.60 1.25
H -2.05 1.99 2.18

Bond lengths, start to saddle to product (Å; atoms in order): N5-H16 1.01, 1.34, 2.33; N6-H16 2.41, 1.36, 1.01


ClC1=C2OCCC12 → ClC1=CCCO[C]1 (ring opening)

Start (Å)
Cl -2.83 1.57 -0.42
C -1.24 1.41 0.13
C 0.01 1.29 -0.25
O 0.87 0.78 -1.14
C 1.09 -0.59 -0.62
C -0.02 -0.89 0.41
C -0.33 0.52 0.96
H 2.07 -0.60 -0.16
H 1.07 -1.25 -1.48
H 0.33 -1.58 1.18
H -0.90 -1.32 -0.07
H -0.02 0.79 1.96

Saddle point (Å), 12 kcal/mol above the start
Cl -2.81 2.00 0.03
C -1.29 1.18 0.02
C -0.16 1.31 -0.63
O 0.90 0.75 -1.14
C 1.17 -0.57 -0.54
C -0.00 -0.92 0.37
C -0.55 0.37 0.92
H 2.11 -0.45 -0.00
H 1.31 -1.27 -1.37
H 0.35 -1.57 1.17
H -0.77 -1.45 -0.20
H -0.18 0.74 1.87

Product (Å), -18 kcal/mol from the start
Cl -1.71 2.64 0.66
C -0.82 1.26 0.13
C -0.38 1.29 -1.27
O 0.55 0.41 -1.55
C 1.14 -0.40 -0.49
C 0.06 -1.00 0.37
C -0.83 0.11 0.83
H 1.78 0.25 0.10
H 1.74 -1.15 -1.01
H 0.52 -1.49 1.22
H -0.51 -1.76 -0.17
H -1.47 -0.03 1.69

Changing bonds at start, saddle and product (Å; atoms numbered as listed): C3-C7 1.48, 1.85, 2.45